[1,4] hydrogen shift, calculated (gas phase, electronic energies; closed-shell steps only; from a machine-learned potential)

barrier, reaction energy in kcal/mol
SC[C@@H]1CO[C@@H]2CC(S)=C1C2>>[S-]C[C@@H]1CO[C@@H]2CC(=[SH+])[C@H]1C2  18 ± 1  +12 ± 2
O=NC1=C(CBr)CNN1>>O[N-]C1=C(CBr)C[NH+]=N1  35 ± 2  +19 ± 2
C=C1N[SiH2]CC(C)=C1C>>CC1=C(C)[C-](C)[NH+]=[SiH]C1  65 ± 1  +24 ± 1
C=C=C1OC(OC)CN1C>>C=C[C-]1OC(OC)C=[N+]1C  70 ± 1  +6 ± 1
C/C=C(\C#N)OC>>C=[O+][C-](C#N)CC  81 ± 2  +43 ± 1
O=NC1=C(CBr)CNN1>>[O-]/N=C1\N[NH2+]C\C1=C/Br  85 ± 1  +32 ± 1